Calculated reactions (gas phase, electronic energies; relative to separate molecules; from a machine-learned potential, ±0.7 kcal/mol)

reactant: C=CC1=CCC1.Nc1ccccc1
product: NC1=C[C@H]2C=C[C@@H]1C[C@H]2C1=CCC1
barrier: 35.7 kcal/mol

---

reactant: B.OCC1=CCC1
product: BC1CC=C1CO.[H][H]
barrier: 15.8 kcal/mol